Lowest calculated barriers found (gas phase, no zero-point energy; reactants and products apart; closed-shell steps only)

CCC=C=N/C(F)=C/F
→ C/C=C\C1=NC1(F)CF: ΔE -0.08 ± 0.03 eV, barrier 2.72 ± 0.03 eV
→ CCC#C/N=C(\F)CF: ΔE -0.01 ± 0.03 eV, barrier 3.40 ± 0.03 eV  ([1,5] hydrogen shift)
→ CCC#CN=C=CF.F: ΔE 1.63 ± 0.03 eV, barrier 3.43 ± 0.03 eV  (loss of hydrogen fluoride)


CC1=C2CC2OC(N)=N1
→ C/C(=N/C(N)=O)C1=CC1: ΔE -0.18 ± 0.03 eV, barrier 1.04 ± 0.03 eV  (ring opening)
→ CC1=C2CC2OC(=N)N1: ΔE 0.01 ± 0.03 eV, barrier 1.97 ± 0.03 eV  ([1,3] hydrogen shift)
→ C/C(N=C=N)=C1\CC1O: ΔE 0.36 ± 0.03 eV, barrier 2.41 ± 0.03 eV
→ CC1=NC(N)OC2=C1C2: ΔE 1.09 ± 0.03 eV, barrier 3.36 ± 0.03 eV  ([1,5] hydrogen shift)
→ CC1=NC(=N)O[C@@H]2C[C@H]12: ΔE -0.86 ± 0.03 eV, barrier 3.52 ± 0.03 eV  ([1,5] hydrogen shift)


CC1=CN(C)C1O
→ C/N=C/C(C)=C/O: ΔE -0.81 ± 0.02 eV, barrier 0.91 ± 0.02 eV  (ring opening)
→ C/N=C/C(C)=C\O: ΔE -1.13 ± 0.02 eV, barrier 1.41 ± 0.02 eV  (ring opening)
→ CN/C=C(/C)C=O: ΔE -1.26 ± 0.02 eV, barrier 1.66 ± 0.02 eV
→ C/C=C/N(C)C=O: ΔE -1.50 ± 0.02 eV, barrier 2.47 ± 0.02 eV


CSN(C)OC(=N)[SiH3]
→ C/N=S(/C)OC(=N)[SiH3]: ΔE -0.41 ± 0.02 eV, barrier 1.19 ± 0.02 eV  ([1,2] shift of a group)
→ CSN(C)NC(=O)[SiH3]: ΔE -1.04 ± 0.02 eV, barrier 1.24 ± 0.09 eV  ([1,3] shift of a group)
→ C/N=S(\C)OC(=N)[SiH3]: ΔE -0.34 ± 0.02 eV, barrier 1.27 ± 0.09 eV  ([1,2] shift of a group)
→ CN=O.CSC(=N)[SiH3]: ΔE 0.65 ± 0.03 eV, barrier 2.51 ± 0.03 eV


N=C1NNCO1
→ N=C=O.[CH2-][NH+]=N: ΔE 1.09 ± 0.02 eV, barrier 1.64 ± 0.02 eV  (retro-[3+2] cycloaddition)
→ NC1=NNCO1: ΔE -0.21 ± 0.02 eV, barrier 2.29 ± 0.02 eV  ([1,3] hydrogen shift)
→ N#CNNCO: ΔE 0.48 ± 0.02 eV, barrier 3.10 ± 0.02 eV
→ N=C=NNCO: ΔE 0.71 ± 0.02 eV, barrier 3.54 ± 0.02 eV


C[C@@H]1NCCS[C@@]1(F)S
→ CC1NCCSC1=S.F: ΔE 0.32 ± 0.03 eV, barrier 1.71 ± 0.03 eV  (loss of hydrogen fluoride)
→ CC(NCCS)C(F)=S: ΔE 0.60 ± 0.03 eV, barrier 1.99 ± 0.03 eV
→ CC1=C(F)SCCN1.S: ΔE 0.88 ± 0.03 eV, barrier 3.09 ± 0.09 eV  (loss of hydrogen sulfide)
→ C=CC(F)(S)SCCN: ΔE 0.92 ± 0.03 eV, barrier 3.19 ± 0.03 eV
→ C/C(NCCS)=C(/F)S: ΔE 0.75 ± 0.03 eV, barrier 3.38 ± 0.09 eV
→ C=CNC(C)C(F)(S)S: ΔE 0.76 ± 0.03 eV, barrier 3.55 ± 0.09 eV
→ C[C@@H]1N[C@H](C)S[C@@]1(F)S: ΔE -0.16 ± 0.03 eV, barrier 3.72 ± 0.03 eV
→ C[C@](F)(S)[C@@H]1NCCS1: ΔE -0.06 ± 0.03 eV, barrier 4.11 ± 0.03 eV


CC1OCCOC1=C=O
→ C/C=C(/C=O)OCC=O: ΔE -0.36 ± 0.02 eV, barrier 2.47 ± 0.02 eV
→ C/C=C(\C=O)OCC=O: ΔE -0.26 ± 0.02 eV, barrier 2.49 ± 0.02 eV
→ CC1=C(C=O)OCCO1: ΔE -0.75 ± 0.02 eV, barrier 2.54 ± 0.02 eV  ([1,3] hydrogen shift)
→ C=COC(C)C(=O)C=O: ΔE -0.31 ± 0.02 eV, barrier 2.55 ± 0.02 eV
→ O=C[C@@]12C[C@@H]1OCCO2: ΔE 0.14 ± 0.02 eV, barrier 2.71 ± 0.09 eV
→ C=CC(=C=O)OCCO: ΔE 0.61 ± 0.02 eV, barrier 2.91 ± 0.02 eV
→ CC(=O)C1=COCCO1: ΔE -0.88 ± 0.02 eV, barrier 2.94 ± 0.02 eV  ([1,3] shift of a group)
→ C=COCCOC#CO: ΔE 2.39 ± 0.02 eV, barrier 3.05 ± 0.02 eV


CCC(O)(O)P.N#CC(=O)CO
→ CCC(O)(O)PC(=N)C(=O)CO: ΔE -0.82 ± 0.04 eV, barrier 2.32 ± 0.04 eV  (addition)


C=NC(Cl)S/C(=C\F)CN
→ NCC(=S)C(F)C/N=C\Cl: ΔE -0.46 ± 0.03 eV, barrier 1.01 ± 0.03 eV  ([3,3] sigmatropic shift)
→ NC/C(=C/F)SC/N=C\Cl: ΔE -0.21 ± 0.03 eV, barrier 2.17 ± 0.03 eV  ([1,3] shift of a group)
→ NCC1(CF)CN=C(Cl)S1: ΔE -1.38 ± 0.03 eV, barrier 3.03 ± 0.09 eV


O=C1CC1O
→ C=C(O)C=O: ΔE -1.47 ± 0.01 eV, barrier 0.26 ± 0.01 eV
→ C=CO.[C-]#[O+]: ΔE -1.13 ± 0.01 eV, barrier 1.36 ± 0.01 eV  (retro-[2+1] cycloaddition)


C#COC=C=O.N#CC(=O)CP
→ C=C(OC=C=O)O/C(C#N)=C\P: ΔE -1.67 ± 0.04 eV, barrier 1.37 ± 0.04 eV  (addition)
→ C=C(OC=C=O)PCC(=O)C#N: ΔE -2.28 ± 0.04 eV, barrier 1.93 ± 0.04 eV  (addition)
→ O=C=COC1=COC(CP)=C=N1: ΔE 0.19 ± 0.04 eV, barrier 1.94 ± 0.04 eV  ([4+2] cycloaddition)
→ C#COC1N=C=C(CP)OC1=O: ΔE 0.35 ± 0.04 eV, barrier 2.02 ± 0.09 eV  ([4+2] cycloaddition)


O=C(F)[C@@H]1PC=C[C@@H](F)[C@H]1Cl
→ O[C@]1(F)[C@@H]2P=C[C@H]1[C@@H](F)[C@H]2Cl: ΔE 0.41 ± 0.03 eV, barrier 2.63 ± 0.03 eV
→ O=C[C@H]1[C@H](Cl)[C@H](F)C=CP1F: ΔE -0.29 ± 0.03 eV, barrier 3.34 ± 0.03 eV
→ F[C@@H]1C=CP=C[C@@H]1Cl.O=CF: ΔE 1.13 ± 0.03 eV, barrier 3.36 ± 0.03 eV